Calculated reactions, lowest barriers found (gas phase, no zero-point energy; products apart; closed-shell steps only; machine-learned potential)

product, barrier, reaction energy (kcal/mol)

COC(C)P(C)C
C=CP(C)C.CO	69 ± 1	17 ± 1
CCP(C)C(C)O	105 ± 2	-9 ± 1


NC1(O)CCC=N1
N.O=C1CCC=N1	42 ± 1	6 ± 1
N.OC1=NC=CC1	49 ± 1	12 ± 1
N=CCCC(N)=O	49 ± 1	-8 ± 1
N=C1CCC=N1.O	52 ± 1	11 ± 1
NC1=NC(O)CC1	54 ± 1	-7 ± 1
NC1=NC=CC1.O	54 ± 1	10 ± 1
N=CCCC(=N)O	59 ± 1	3 ± 1


CC[C@@H]1N[C@]1(O)CF
CCC(N)C(=O)CF	42 ± 1	-18 ± 1
CCC1N=C1CF.O	65 ± 1	25 ± 1
CCC(N)/C(O)=C/F	65 ± 1	-9 ± 1
C/C=C/C(N)(O)CF	69 ± 1	-14 ± 1
CCCNC(=O)CF	73 ± 1	-33 ± 1